Loss of methane, calculated barrier and reaction energy (electronic energies, gas phase; products apart; closed-shell steps only)

(barrier, reaction energy; kcal/mol)
CC[C@@]1(OBr)N[C@H](C)NC1=O | C.CCC1(OBr)NC=NC1=O | 93.2 ± 0.8 | 18.2 ± 0.8
CC(C)C(O)(O)CCN | C.CC1NCCC1(O)O | 118.0 ± 2.1 | 12.8 ± 0.6
C=P(C)(C)C | C.C=P(=C)C | 82.1 ± 0.3 | 28.6 ± 0.3
CC(O)(O)Br | C.O=C(O)Br | 86.2 ± 0.3 | 2.3 ± 0.3
C=C(C)C(C)(O)O | C.C=C(C)C(=O)O | 79.1 ± 0.3 | -5.2 ± 0.3
CC(O)(O)[Si](C)(C)C | C.CC(=O)[Si](C)(C)O | 68.0 ± 0.6 | -18.1 ± 0.6
CC(=O)NCC(O)O | C.O=C=NCC(O)O | 89.4 ± 0.6 | 18.4 ± 0.6
CC(O)(O)CCO | C.O=C(O)CCO | 80.3 ± 0.3 | -2.8 ± 0.3
CC[C@@H]1CN[C@@](C)(O)S1 | C.CCC1CNC(=O)S1 | 77.5 ± 0.6 | -8.3 ± 0.6
CC(C)/C=C(/O)S | C.C/C=C\C(O)=S | 60.7 ± 0.5 | 4.3 ± 0.5
CC/N=C(\N)C(C)(N)F | C.C=NC(=N)C(C)(N)F | 68.5 ± 0.7 | 25.3 ± 0.6
CC(C)(C)n1cccc1 | C.C=C(C)n1cccc1 | 115.4 ± 0.6 | 19.6 ± 0.6
CC(O)(O)C[Si](C)(C)C | C.C[Si](C)=CC(C)(O)O | 93.1 ± 0.6 | 49.0 ± 0.6
CC(O)(O)C(N)=O | C.NC(=O)C(=O)O | 82.1 ± 0.5 | -0.8 ± 0.5
CC[C@@](O)(C[C@@H](C)Cl)C(C)=N | C.CC[C@](O)(C#N)C[C@@H](C)Cl | 108.1 ± 0.8 | 10.8 ± 0.8